Loss of hydrogen fluoride, calculated (gas phase, electronic energies; products apart; closed-shell steps only; machine-learned potential, ±0.6 kcal/mol)

barrier, reaction energy in kcal/mol
- N#CC(O)C(=O)CCF → C=CC(=O)C(O)C#N.F: 58.4, 11.8
- CC/C=C/C(CF)C(=O)[SiH3] → C=C(/C=C/CC)C(=O)[SiH3].F: 59.7, 9.2
- C[C@H]1OCC[C@]1(O)F → CC1=C(O)CCO1.F: 58.1, 19.8
- NC#CC(N)F → F.N=C=C=CN: 40.7, 9.6
- CON1C[C@H](F)[C@H]1Cl → CON1CC=C1Cl.F: 76.9, 19.4
- CCC[C@H](C)[C@H](N)F → CCCC(C)C=N.F: 43.0, 16.3